Computed reactions, easiest found (gas phase, electronic energies; products apart)

reactant: C=CC(=O)C(=N)C(C)Cl
product: CC(Cl)C#N.CC=C=O
barrier: 53.0 ± 0.6 kcal/mol
reaction energy: 15.7 ± 0.6 kcal/mol

reactant: C=CC(=O)C(=N)C(C)Cl
product: C=C[C@]1(O)N=C1[C@@H](C)Cl
barrier: 55.9 ± 2.1 kcal/mol
reaction energy: 30.6 ± 0.6 kcal/mol

reactant: C=CC(=O)C(=N)C(C)Cl
product: C[C@H](Cl)C1=N[C@@H](C)C1=O
barrier: 87.6 ± 0.7 kcal/mol
reaction energy: 8.2 ± 0.6 kcal/mol

reactant: C=CC(=O)C(=N)C(C)Cl
product: CC(Cl)C1=NCCC1=O
barrier: 88.1 ± 0.6 kcal/mol
reaction energy: -14.9 ± 0.6 kcal/mol